Isomers, calculated energies in eV (electronic energies, gas phase; best shapes found)

| isomer | energy |
|---|---|
| COCC(S)C=[OH+] | 0.00 |
| COC[SH+]/C=C\O | 0.09 ± 0.02 |
| COCC(O)C=[SH+] | 0.19 ± 0.02 |

| isomer | energy |
|---|---|
| C=CC1=C[C@@H]2CC[C@H]1N2 | 0.00 |
| C=CC#CCCCC=N | 1.21 ± 0.03 |
| CC=C=C=CCCC=N | 1.60 ± 0.03 |
| C=CC1=C=CCCC1N | 1.65 ± 0.03 |
| C[C@@H]1C2=C1[C@H](N)CC=C2 | 1.99 ± 0.03 |
| C=CC1=C2CCCC1N2 | 2.26 ± 0.03 |

| isomer | energy |
|---|---|
| C=CC(=O)CC(C)N=C=S | 0.00 |
| C[C@@H]1C(=O)C[C@@]1(C)N=C=S | 0.00 |
| C/C=C1\CC(C)=NC(=S)O1 | 0.28 ± 0.03 |

| isomer | energy |
|---|---|
| O=C(O)/C=N\C1CC1 | 0.00 |
| OC1=CN=CCCO1 | 0.25 ± 0.02 |
| OC1C=NC=CCO1 | 0.53 ± 0.02 |
| O=C=C/N=C\CCO | 0.81 ± 0.02 |
| OC12CN1C=CCO2 | 0.94 ± 0.03 |

| isomer | energy |
|---|---|
| CCCCN(C=O)CC=O | 0.00 |
| CCCCOC1=NCCO1 | 0.22 ± 0.03 |
| CCCCOC1N=CCO1 | 0.69 ± 0.03 |
| CCCCO/C=N/CC=O | 0.71 ± 0.03 |
| CCCCOC1NC=CO1 | 0.88 ± 0.03 |
| CCCCO/C=N/C=C/O | 0.93 ± 0.03 |

| isomer | energy |
|---|---|
| C=C(C)NC(=O)CC | 0.00 |
| C=C(C)/N=C/C(C)O | 1.01 ± 0.02 |
| C=C(C)N[C@@H]1O[C@H]1C | 1.59 ± 0.02 |

| isomer | energy |
|---|---|
| CC1=CCC[Si](Cl)(CF)O1 | 0.00 |
| C[C@@]1(Cl)O[Si@H]2CC[C@@H]1[C@@H]2F | 1.52 ± 0.03 |
| CC1=CCC[Si@@H]([C@@H](F)Cl)O1 | 1.76 ± 0.03 |
| C=C=CCC[Si@H](O)[C@@H](F)Cl | 2.86 ± 0.03 |
| CC(=O)/C=C\C[SiH2]C(F)Cl | 3.32 ± 0.03 |

| isomer | energy |
|---|---|
| CC(=O)OCC#N | 0.00 |
| C=C=NOC(C)=O | 2.56 ± 0.02 |
| C=C=NOC(=C)O | 3.59 ± 0.02 |

| isomer | energy |
|---|---|
| CC1CN=C=C(N)[SiH2]C1 | 0.00 |
| CC(/C=N/C#CN)C[SiH3] | 1.09 ± 0.03 |
| C/C(=C/NC#CN)C[SiH3] | 1.19 ± 0.03 |
| NC=C=N[C@@H]1C[C@@H]1C[SiH3] | 1.22 ± 0.03 |
| CC(/C=N\[C]C=N)C[SiH3] | 1.42 ± 0.03 |
| CC(C[SiH3])CN=C=C=N | 1.44 ± 0.03 |

| isomer | energy |
|---|---|
| N[C@@]12C[C@@H](CS1)OC2=O | 0.00 |
| [NH2+]=C1CC(C[S-])OC1=O | 2.26 ± 0.09 |
| NC1=C2OSCC(C1)O2 | 3.27 ± 0.03 |